Calculated reactions, lowest barriers found (electronic energies, gas phase; relative to separate molecules; ±4 kJ/mol)

Reactant: C#[N+][O-].CC#CCC(=O)OC(C)=O
Product: CC(=O)OC(=O)Cc1cnoc1C
Barrier: 60 kJ/mol
Reaction energy: -332 kJ/mol

Reactant: C#[N+][O-].CC#CCC(=O)OC(C)=O
Product: CC#CCC1(OC(C)=O)OC=NO1
Barrier: 74 kJ/mol
Reaction energy: -135 kJ/mol

Reactant: C#[N+][O-].CC#CCC(=O)OC(C)=O
Product: CC#CCC(=O)OC1(C)OC=NO1
Barrier: 89 kJ/mol
Reaction energy: -129 kJ/mol

Reactant: C#[N+][O-].CC#CCC(=O)OC(C)=O
Product: CC#CCC(=O)O/N=C\OC(C)=O
Barrier: 123 kJ/mol
Reaction energy: -127 kJ/mol